Partners for O=S(=O)(Cl)CCCO: lowest calculated barriers found (gas phase, electronic energies; reactants and products apart; closed-shell steps only)

borane: BCl.O=[SH](=O)CCCO, barrier 1.16 ± 0.03 eV, ΔE -1.18 ± 0.03 eV
phosphine: O=S(=O)(CCCO)[PH3]Cl, barrier 1.74 ± 0.03 eV, ΔE 0.50 ± 0.03 eV
water: Cl.O=S(=O)(O)CCCO, barrier 1.81 ± 0.03 eV, ΔE -0.22 ± 0.03 eV
phenol: O=S(O)(Cl)(CCCO)Oc1ccccc1, barrier 2.24 ± 0.05 eV, ΔE 1.89 ± 0.05 eV
isoprene: CC(C)=CCC(O)CCS(=O)(=O)Cl, barrier 2.32 ± 0.10 eV, ΔE -1.16 ± 0.04 eV
trimethylphosphine: CP(C)CS(=O)(O)(Cl)CCCO, barrier 3.42 ± 0.04 eV, ΔE 1.90 ± 0.04 eV